Calculated reaction path (gas phase, no zero-point energy; ±3 kJ/mol)

CC#[O+].CCC(=O)O → CC(=O)O.CCC#[O+] (substitution at oxygen)

17
reactant, positions in Å
C 1.22 0.73 0.69
C 1.66 -0.48 -0.07
O 2.77 -0.80 -0.34
O 0.59 -1.26 -0.51
C 0.78 1.84 -0.27
H 2.06 1.06 1.28
H 0.41 0.46 1.38
H 1.02 -1.98 -1.01
H 0.43 2.70 0.29
H -0.02 1.51 -0.93
H 1.61 2.15 -0.89
C -2.14 -0.68 0.29
C -1.86 -1.64 -0.75
O -1.78 -2.39 -1.57
H -3.22 -0.66 0.42
H -1.63 -1.02 1.19
H -1.75 0.28 -0.04

17
transition state, 21 kJ/mol above the reactant
C 1.11 0.80 0.63
C 1.52 -0.44 -0.09
O 2.54 -0.94 -0.34
O 0.29 -1.16 -0.74
C 0.78 1.91 -0.37
H 1.95 1.07 1.25
H 0.26 0.57 1.27
H 0.69 -1.83 -1.32
H 0.50 2.80 0.17
H -0.05 1.64 -1.03
H 1.64 2.14 -0.99
C -1.95 -0.80 0.46
C -1.31 -1.63 -0.57
O -1.56 -2.49 -1.29
H -2.99 -1.08 0.51
H -1.46 -1.00 1.42
H -1.84 0.25 0.20

17
product, -17 kJ/mol relative to the reactant
C 1.33 0.85 0.67
C 2.07 -0.27 0.13
O 2.72 -1.07 -0.28
O -0.09 -1.32 -0.80
C 0.95 1.85 -0.43
H 2.00 1.29 1.42
H 0.47 0.42 1.17
H 0.15 -1.91 -1.53
H 0.40 2.66 0.05
H 0.31 1.37 -1.17
H 1.83 2.26 -0.91
C -2.03 -0.75 0.49
C -1.45 -1.57 -0.62
O -2.01 -2.36 -1.30
H -3.09 -0.97 0.57
H -1.54 -0.99 1.43
H -1.90 0.31 0.28

Changing bonds at start, saddle and product (Å; atoms numbered as listed): C2–O4 1.40, 1.57, 2.57; O4–C13 2.49, 1.68, 1.39


CC(=O)NOC(F)C=S → CC1=NO[C@@H](F)[C@@H](S)O1

15
reactant, positions in Å
C 2.12 0.59 0.85
C 0.99 -0.31 0.44
O 1.07 -1.15 -0.45
N -0.16 -0.11 1.14
O -1.28 -0.83 0.78
C -1.67 -0.80 -0.59
F -3.03 -0.66 -0.55
C -1.09 0.32 -1.42
S -1.29 1.88 -1.09
H 2.30 1.30 0.04
H 3.02 -0.01 0.97
H 1.91 1.13 1.77
H -0.38 0.80 1.51
H -1.45 -1.78 -1.01
H -0.54 -0.01 -2.30

15
transition state, 122 kJ/mol above the reactant
C 2.14 0.53 0.91
C 0.86 -0.05 0.45
O 0.72 -0.48 -0.75
N -0.23 0.09 1.23
O -1.24 -0.85 0.86
C -1.59 -0.94 -0.51
F -2.92 -0.69 -0.63
C -0.78 0.07 -1.28
S -1.11 1.70 -0.85
H 2.44 1.31 0.21
H 2.90 -0.25 0.89
H 2.04 0.92 1.91
H -0.67 1.09 0.81
H -1.42 -1.97 -0.83
H -0.63 -0.14 -2.33

15
product, -46 kJ/mol relative to the reactant
C 2.26 0.10 0.93
C 0.84 -0.04 0.52
O 0.67 0.01 -0.82
N -0.06 -0.20 1.42
O -1.39 -0.36 0.98
C -1.49 -0.77 -0.35
F -2.80 -0.75 -0.66
C -0.69 0.17 -1.24
S -1.26 1.87 -1.16
H 2.65 1.05 0.57
H 2.85 -0.70 0.49
H 2.33 0.05 2.01
H -1.57 1.84 0.14
H -1.11 -1.79 -0.47
H -0.72 -0.13 -2.28

Changing bonds at start, saddle and product (Å; atoms numbered as listed): N4–H13 1.01, 1.18, 2.84; O3–C8 2.79, 1.68, 1.43; S9–H13 2.95, 1.83, 1.34


CCO/C(C)=C(/CC)SC → C=C.CCC(SC)C(C)=O (loss of ethylene)

26
reactant, positions in Å
C -2.07 1.82 -0.52
C -2.36 0.78 0.54
O -1.16 0.19 1.05
C -0.40 -0.52 0.15
C -1.15 -1.57 -0.61
C 0.92 -0.29 0.10
C 1.89 -1.03 -0.78
C 2.46 -0.13 -1.88
S 1.64 1.02 1.06
C 1.34 0.44 2.74
H -1.60 1.37 -1.40
H -1.40 2.58 -0.12
H -3.00 2.30 -0.84
H -3.02 0.00 0.15
H -2.83 1.23 1.40
H -1.80 -2.13 0.06
H -1.77 -1.13 -1.39
H -0.47 -2.27 -1.09
H 2.71 -1.39 -0.15
H 1.42 -1.90 -1.23
H 2.94 0.75 -1.45
H 1.67 0.21 -2.54
H 3.20 -0.67 -2.47
H 0.28 0.42 2.95
H 1.84 1.14 3.40
H 1.77 -0.55 2.88

26
transition state, 184 kJ/mol above the reactant
C -1.44 1.67 -0.60
C -2.17 1.39 0.56
O -1.33 -0.37 1.37
C -0.59 -0.87 0.48
C -1.11 -2.07 -0.28
C 0.55 -0.17 0.02
C 1.42 -0.67 -1.11
C 1.94 0.45 -2.00
S 1.30 1.03 1.10
C 1.29 0.17 2.69
H -0.50 0.79 -0.55
H -0.83 2.56 -0.59
H -1.92 1.45 -1.55
H -3.10 0.84 0.52
H -1.95 1.90 1.48
H -1.89 -2.54 0.31
H -1.53 -1.77 -1.24
H -0.32 -2.80 -0.48
H 2.26 -1.22 -0.69
H 0.85 -1.37 -1.72
H 2.52 1.17 -1.42
H 1.11 0.99 -2.47
H 2.58 0.05 -2.79
H 0.27 0.01 3.02
H 1.82 0.83 3.38
H 1.82 -0.77 2.61

26
product, 13 kJ/mol relative to the reactant
C -2.38 2.30 -0.74
C -2.81 1.66 0.34
O -0.92 -0.90 1.70
C -0.73 -0.89 0.51
C -1.55 -1.75 -0.42
C 0.38 -0.06 -0.14
C 1.50 -1.00 -0.62
C 2.59 -0.29 -1.40
S 0.94 1.32 0.88
C 1.89 0.48 2.16
H -0.05 0.43 -1.01
H -1.41 2.79 -0.75
H -2.97 2.36 -1.64
H -3.78 1.18 0.36
H -2.21 1.60 1.24
H -2.52 -1.92 0.02
H -1.65 -1.29 -1.41
H -1.05 -2.71 -0.55
H 1.92 -1.52 0.25
H 1.04 -1.77 -1.24
H 3.08 0.46 -0.78
H 2.18 0.21 -2.27
H 3.34 -1.00 -1.74
H 1.26 -0.25 2.68
H 2.19 1.25 2.86
H 2.78 0.01 1.76

Changing bonds at start, saddle and product (Å; atoms numbered as listed): C1–H11 1.09, 1.29, 3.00; C2–O3 1.43, 2.12, 3.47; C6–H11 3.37, 1.53, 1.09